Easiest reactions found, calculated (gas phase, no zero-point energy; reactants and products apart; closed-shell steps only; machine-learned potential)

# CN1CCC[SiH]1N
- C=NCCC[SiH2]N: barrier 72.7 ± 0.5 kcal/mol, reaction energy 35.7 ± 0.5 kcal/mol
- C/N=C/CC[SiH2]N: barrier 74.7 ± 0.6 kcal/mol, reaction energy 30.6 ± 0.5 kcal/mol
- CCCN(C)[SiH]=N: barrier 81.4 ± 0.5 kcal/mol, reaction energy 37.9 ± 0.5 kcal/mol


# C[C@@](F)(Cl)[C@@H](C#N)ON
- CC(F)(Cl)C=C=N.N=O: barrier 55.8 ± 0.6 kcal/mol, reaction energy 45.9 ± 0.6 kcal/mol
- CC(F)(Cl)[C-](C#N)O[NH3+]: barrier 57.3 ± 0.6 kcal/mol, reaction energy 56.2 ± 0.6 kcal/mol


# C#COC1(OC)NC=C1CC
- CCC1=C(OC)NC1C=C=O: barrier 16.1 ± 0.8 kcal/mol, reaction energy -37.8 ± 0.8 kcal/mol
- C#CO/C(OC)=C(\C=N)CC: barrier 28.8 ± 0.8 kcal/mol, reaction energy -10.8 ± 0.8 kcal/mol
- C#CC(C=N)(CC)C(=O)OC: barrier 44.5 ± 0.8 kcal/mol, reaction energy -52.8 ± 0.8 kcal/mol
- C#CO[C@@]1(OC)N2C[C@@]21CC: barrier 81.5 ± 2.2 kcal/mol, reaction energy 14.6 ± 0.8 kcal/mol


# CC#COP.O=C1ON2CC12
- CC#COPON1CC1C=O: barrier 54.4 ± 0.8 kcal/mol, reaction energy -25.8 ± 0.8 kcal/mol


# CCCC1=NC(N)=CC1N
- CCC[C]/N=C(N)\C=C\N: barrier 54.3 ± 0.7 kcal/mol, reaction energy 46.0 ± 0.7 kcal/mol
- CCCC1=[NH+]C([NH-])=CC1N: barrier 56.5 ± 0.7 kcal/mol, reaction energy 32.9 ± 0.7 kcal/mol
- C[C@@H]1C[C@@]12N=C(N)C[C@@H]2N: barrier 65.7 ± 0.7 kcal/mol, reaction energy 3.5 ± 0.7 kcal/mol
- CCCC1=NC(=N)CC1N: barrier 69.8 ± 0.7 kcal/mol, reaction energy -5.7 ± 0.7 kcal/mol
- CC/C=C1\N=C(N)CC1N: barrier 71.3 ± 0.8 kcal/mol, reaction energy -6.9 ± 0.7 kcal/mol


# C[C@@]1(N)CNS[C@@H]1F
- C[C@@](N)(C=N)[C@@H](F)S: barrier 65.4 ± 2.1 kcal/mol, reaction energy 2.5 ± 0.6 kcal/mol
- C=C1CNSC1F.N: barrier 70.5 ± 0.6 kcal/mol, reaction energy 19.0 ± 0.6 kcal/mol
- CC1SNCC1=N.F: barrier 72.3 ± 0.6 kcal/mol, reaction energy 11.8 ± 0.6 kcal/mol
- C=NS[C@H](F)[C@H](C)N: barrier 103.2 ± 0.6 kcal/mol, reaction energy 14.2 ± 0.6 kcal/mol


# C/C=C1\CCN1.COP1CC1N
- C/C=C1\CCN1P(OC)C(C)N: barrier 60.4 ± 0.9 kcal/mol, reaction energy -41.3 ± 0.8 kcal/mol


# C=C/N=C1\CCS1
- C/C=N\C1=CCS1: barrier 42.9 ± 0.5 kcal/mol, reaction energy 8.0 ± 0.5 kcal/mol
- C=C.C=CN=C=S: barrier 57.9 ± 0.5 kcal/mol, reaction energy 12.8 ± 0.5 kcal/mol


# C=NCNC(O)OC
- C=NCNC=O.CO: barrier 40.0 ± 0.6 kcal/mol, reaction energy 1.2 ± 0.6 kcal/mol
- C=NC/N=C\OC.O: barrier 52.9 ± 0.6 kcal/mol, reaction energy 12.7 ± 0.6 kcal/mol


# CC[C@@]1(C)C[C@]1(C)CF
- CC[C@@]1(C)CC[C@]1(C)F: barrier 70.9 ± 0.6 kcal/mol, reaction energy -9.2 ± 0.6 kcal/mol
- C=C(CC)C(C)(C)CF: barrier 78.6 ± 0.6 kcal/mol, reaction energy -4.5 ± 0.6 kcal/mol


# NCSOCC=O
- C=N.O=CCOS: barrier 49.7 ± 0.5 kcal/mol, reaction energy 25.3 ± 0.5 kcal/mol
- NCSO/C=C\O: barrier 55.9 ± 0.5 kcal/mol, reaction energy 0.6 ± 0.5 kcal/mol
- NC=S.O=CCO: barrier 57.1 ± 0.5 kcal/mol, reaction energy -15.2 ± 0.5 kcal/mol
- NSCOCC=O: barrier 67.9 ± 0.6 kcal/mol, reaction energy -5.3 ± 0.5 kcal/mol
- NCSO/C=C/O: barrier 70.4 ± 0.5 kcal/mol, reaction energy 9.0 ± 0.5 kcal/mol


# COC1=C(Cl)C(Br)(Br)N1
- COC(=N)C(Cl)=C(Br)Br: barrier 31.1 ± 0.6 kcal/mol, reaction energy -17.7 ± 0.6 kcal/mol
- COC1(Br)NC(Br)=C1Cl: barrier 31.8 ± 0.7 kcal/mol, reaction energy 1.0 ± 0.6 kcal/mol
- Br.COC1=C(Cl)C(Br)=N1: barrier 34.8 ± 0.7 kcal/mol, reaction energy 41.1 ± 0.6 kcal/mol
- COC1=NC(Br)(Br)C1Cl: barrier 79.3 ± 0.6 kcal/mol, reaction energy -14.2 ± 0.6 kcal/mol